Easiest reactions found, calculated (gas phase, no zero-point energy; products apart; closed-shell steps only; from a machine-learned potential, ±0.6 kcal/mol)

# O=[N+]([O-])CC=C=CCO

| product | reaction energy (kcal/mol) | barrier (kcal/mol) | kind |
|---|---|---|---|
| C=C/C(=C\CO)ON=O | -11.8 | 41.6 | [2,3] sigmatropic shift |
| C#CCC[N+](=O)[O-].C=O | 20.5 | 45.8 | loss of formaldehyde |
| C#CC(CO)O[N+](=C)[O-] | 26.1 | 53.0 | [3,3] sigmatropic shift |
| O=NOCC=C=CCO | 2.7 | 56.7 | [1,2] shift of a group |
| C=C=C=CCO.O=NO | 25.5 | 59.2 |  |

* * *

# CN1C=C=COC(O)=C1

| product | reaction energy (kcal/mol) | barrier (kcal/mol) | kind |
|---|---|---|---|
| CN(C=C=O)C=C=CO | -1.9 | 41.4 |  |
| CN1C=C=COC(=O)C1 | -21.4 | 45.7 | [1,3] hydrogen shift |
| CN1C=C2COC(=O)C21 | -24.7 | 70.9 |  |

* * *

# OC1(CF)NNCO1

| product | reaction energy (kcal/mol) | barrier (kcal/mol) | kind |
|---|---|---|---|
| O=C(CF)NNCO | -7.8 | 42.9 |  |
| NNCOC(=O)CF | -0.3 | 48.5 |  |
| FCC1=NNCO1.O | 12.1 | 54.8 | loss of water |
| OCNN/C(O)=C/F | 20.4 | 55.5 |  |

* * *

# C=C(C)COC(=N)OC

| product | reaction energy (kcal/mol) | barrier (kcal/mol) | kind |
|---|---|---|---|
| C=C(C)CNC(=O)OC | -24.8 | 34.4 | [3,3] sigmatropic shift |
| C=C(C)COC#N.CO | 27.4 | 70.6 | loss of methanol |
| C=C(C)CO.COC#N | 27.5 | 70.6 |  |
| COC(=N)O[C@H]1C[C@H]1C | 7.2 | 80.1 |  |